Retro-[2+1] cycloaddition, calculated (gas phase, no zero-point energy; products apart; closed-shell steps only; machine-learned potential)

reaction energy in kcal/mol
- CC(C)C1=CC1=O → C#CC(C)C.[C-]#[O+]: -5.6 ± 0.3
- O=C1NC1CF → N=CCF.[C-]#[O+]: -15.0 ± 0.4
- C=NC1(C(=C)C)CO1 → C=N[C]C(=C)C.C=O: 36.5 ± 0.6
- O=C1CCC[C@H]2C(=O)[C@H]12 → O=C1C=CCCC1.[C-]#[O+]: -48.0 ± 0.4
- O=C(Cl)O/N=C1\CO1 → C=O.[C-]#[N+]OC(=O)Cl: 27.9 ± 0.6
- O=C(F)C=C=NN1CC1 → C=C.[N-]=[N+]=C=CC(=O)F: 11.6 ± 0.6